Calculated relative energies of isomers, kcal/mol (electronic energies, gas phase; best shapes found; from a machine-learned potential, ±0.5 kcal/mol)

| isomer | energy |
|---|---|
| CC1=C(S)CONS1 | 0.0 |
| CC(=S)C1CONS1 | 2.7 |
| CC(=S)C(=S)CON | 8.0 |
| C/C(S)=C1\SC1ON | 12.6 |

---

| isomer | energy |
|---|---|
| CSC1NCC1=O | 0.0 |
| C=C(OC=N)SC | 0.4 |
| CSC1(O)C=NC1 | 10.7 |
| CS[C]CNC=O | 23.7 |
| CS[C@]12CN[C@H]1O2 | 26.6 |